Calculated relative energies of isomers, kcal/mol (gas phase, electronic energies; best shapes found; machine-learned potential)

CCCN(C)C(C)=O < CC1OCCCN1C < C=CCN(C)C(C)O < C=CN(C)CCCO < C=COCCCNC < C/C=[N+](\C)CCC[O-]
0.0, 17.8 ± 0.6, 30.1 ± 0.6, 32.2 ± 0.6, 37.4 ± 0.6, 74.4 ± 0.7

---

CN[C@@H](O)O[C@H](N)S < C[C@@H](NO)O[C@H](N)S < C[C@@H](NO)O[C@H]([NH3+])[S-]
0.0, 33.1 ± 0.6, 48.5 ± 0.6

---

C=NC(C)(F)C(=C)C < CC1=NCC1(C)CF < C=N/C(C)=C(\C)CF < C=C(CF)/C(C)=N\C
0.0, 4.5 ± 0.6, 7.2 ± 0.6, 7.5 ± 0.6

---

C/C=C1\OC(=O)C1=O < C=CC(=C=O)OC=O < O=C=C=CCOC=O < O=C1OC2CC=C1O2 < [CH]OC(=O)C(=O)C=C
0.0, 9.1 ± 0.3, 17.7 ± 0.3, 42.0 ± 0.3, 63.1 ± 0.3

---

CC(=O)/C=C/C(C)([O-])F < C=C(O)/C=C/C(C)([O-])F < CC(=O)/C=[C-]/C(C)(O)F
0.0, 14.0 ± 0.6, 25.8 ± 0.6

---

NC1(O)CC=CC1=O < CC1(O)NC=CC1=O < C#CC(=O)C(C)(N)O
0.0, 0.3 ± 0.6, 36.7 ± 0.6

---

CC(=O)NC(=O)O < C/C(O)=N\C(=O)O < C=C(O)NC(=O)O
0.0, 13.5 ± 0.5, 18.4 ± 0.5

---

C[Si](C)(C)N(C(=O)O)c1cccs1 < C[Si]1(C)CC2(C=CCS2)N1C(=O)O < C[Si](C)(C)N(C(=O)[O-])C1=CCC=[S+]1
0.0, 16.0 ± 0.9, 48.5 ± 0.9

---

CNC(C)(C(=O)Cl)N(C)N < CN[C@@]1(C)N(C)N[C@@]1(O)Cl < [CH2-][NH+](N)C(C)(NC)C(=O)Cl
0.0, 15.9 ± 0.7, 64.3 ± 0.7

---

C=CCC#CC(F)Cl < C=CCC=C=C(F)Cl < C=C1/C(=C(/F)Cl)C1C < C=C(C#CF)C(C)Cl < CC1CC1=C=C(F)Cl
0.0, 3.6 ± 0.6, 9.1 ± 0.6, 9.4 ± 0.6, 16.0 ± 0.6